Computed reactions and barriers (gas phase, electronic energies; products apart; closed-shell steps only)

NC1=NN=C(SC=[CH2:1])[NH:2]CC1>>NC1=N[N-]C(/[S+]=C\[CH3:1])=[N:2]CC1
broken N2–H3; formed C1–H3
activation energy 47.2 ± 0.8 kcal/mol, ΔE 35.1 ± 0.8 kcal/mol

C=CSC1=N[N:1]=C([NH2:2])CCN1>>C=CSC1=N[NH:1]C(=[NH:2])CCN1
broken N2–H3; formed N1–H3
activation energy 50.1 ± 0.8 kcal/mol, ΔE 1.4 ± 0.8 kcal/mol

C=CSC1=NN=[C:1](N)CC[NH:2]1>>C=CSC1=[N:2]CC[CH:1](N)N=N1
broken N2–H3; formed C1–H3
activation energy 56.5 ± 0.8 kcal/mol, ΔE 18.3 ± 0.8 kcal/mol

C=C[S:1][C:2]1=NN=C(N)CC[NH:3]1>>C=C[SH:1].NC1=NN=[C:2]=[N:3]CC1
broken S1–C2, N3–H4; formed S1–H4
activation energy 58.1 ± 0.8 kcal/mol, ΔE 42.6 ± 0.8 kcal/mol

C=C[S:1]C1=NN=C(N)CC[NH:2]1>>C=C[SH+:1]C1=[N:2]CCC(N)=N[N-]1
broken N2–H3; formed S1–H3
activation energy 58.6 ± 0.8 kcal/mol, ΔE 51.3 ± 0.8 kcal/mol

C=CSC1=NN=[C:1]([NH2:2])[CH2:3]CN1>>C=CS/C(=N/N=[C:1]=[NH:2])NC[CH3:3]
broken C1–C3, N2–H4; formed C3–H4
activation energy 101.8 ± 0.8 kcal/mol, ΔE 19.8 ± 0.8 kcal/mol

C[N:1](C(CN)=[NH:4])[CH2:2][OH:3]>>C/[N:1]=C(\CN)[NH2:4].[CH2:2]=[O:3]
broken N1–C2, O3–H5; formed N4–H5
activation energy 20.0 ± 0.6 kcal/mol, ΔE 21.4 ± 0.6 kcal/mol

CN(CO)C(=[NH:1])[CH2:2]N>>CN(CO)/C([NH2:1])=[CH:2]\N
broken C2–H3; formed N1–H3
activation energy 75.5 ± 0.6 kcal/mol, ΔE 11.1 ± 0.6 kcal/mol

C[C@H]1C[NH:1][C@:2]1(C#CCl)[NH2:3]>>CC(C[NH2:1])[C:2](C#CCl)=[NH:3]
broken N1–C2, N3–H4; formed N1–H4
activation energy 47.8 ± 2.1 kcal/mol, ΔE -9.8 ± 0.6 kcal/mol

C[C@H:1]1[CH2:2][NH:3][C@@:4]1(N)C#CCl>>C/[CH:1]=[C:4](/N)C#CCl.[CH2:2]=[NH:3]
broken C1–C2, N3–C4
activation energy 71.5 ± 2.1 kcal/mol, ΔE 14.9 ± 0.6 kcal/mol